Calculated start, saddle point and product (gas phase, electronic energies; ±1.4 kcal/mol)

N=NC1(N=C=O)CN1 → C=[NH+]/C(N=C=O)=N\[NH-] (ring opening)

Start (Å)
N -0.23 1.37 -1.46
N 0.10 0.20 -1.20
C 0.13 -0.07 0.24
N 0.98 -1.16 0.53
C 1.49 -1.96 -0.22
O 2.04 -2.79 -0.82
C -1.10 0.18 1.01
N 0.11 1.01 1.18
H -0.24 1.45 -2.48
H -1.32 -0.47 1.84
H -1.93 0.60 0.46
H -0.01 1.87 0.65

Saddle point (Å), 38.3 kcal/mol above the start
N -0.19 1.53 -1.46
N 0.42 0.41 -1.27
C 0.41 0.03 0.03
N 0.97 -1.19 0.36
C 1.38 -2.07 -0.37
O 1.80 -2.99 -0.94
C -1.26 0.23 1.31
N -0.02 0.86 1.04
H -0.03 1.76 -2.45
H -1.45 -0.15 2.30
H -1.92 0.00 0.48
H -0.08 1.82 0.71

Product (Å), 4.5 kcal/mol from the start
N 0.56 1.98 -1.11
N 0.77 0.72 -1.22
C 0.20 -0.03 -0.27
N 0.33 -1.41 -0.24
C 0.89 -2.15 -1.02
O 1.38 -2.96 -1.69
C -1.19 -0.01 1.72
N -0.54 0.54 0.70
H 1.05 2.43 -1.89
H -1.73 0.64 2.38
H -1.15 -1.08 1.84
H -0.56 1.55 0.56

Bond lengths, start to saddle to product (Å; atoms in order): C3–C7 1.48, 2.11, 2.42


C=NC(=S)C(C)(O)OO → CC(=O)O.OCN=C=S (loss of acetic acid)

Start (Å)
C 0.46 -2.16 -1.21
N 0.43 -0.90 -1.38
C -0.53 -0.09 -0.85
S -2.01 0.10 -1.50
C -0.04 0.71 0.37
C 1.11 1.63 0.03
O -1.09 1.42 0.95
O 0.49 -0.19 1.32
O -0.55 -1.14 1.64
H 1.25 -2.72 -1.68
H -0.27 -2.68 -0.60
H 0.78 2.35 -0.71
H 1.95 1.06 -0.37
H 1.41 2.15 0.93
H -1.87 1.29 0.38
H -1.13 -0.57 2.18

Saddle point (Å), 43.7 kcal/mol above the start
C 0.73 -2.10 -0.91
N 0.29 -0.99 -1.36
C -0.65 -0.17 -1.02
S -2.01 0.40 -1.63
C 0.00 0.74 0.61
C 1.02 1.65 -0.07
O -1.11 1.38 1.10
O 0.45 -0.19 1.32
O -0.93 -1.64 1.33
H 1.65 -2.48 -1.34
H 0.20 -2.65 -0.15
H 0.53 2.26 -0.83
H 1.81 1.06 -0.53
H 1.43 2.30 0.70
H -1.61 1.75 0.36
H -1.43 -1.05 1.92

Product (Å), -81.9 kcal/mol from the start
C -0.14 -2.27 -0.26
N -0.58 -1.25 -1.20
C -1.29 -0.34 -1.45
S -2.16 0.92 -1.87
C 0.57 0.94 0.85
C 1.17 1.91 -0.12
O -0.71 1.16 1.19
O 1.15 0.00 1.34
O -0.70 -2.13 0.99
H 0.95 -2.21 -0.24
H -0.45 -3.23 -0.67
H 0.54 2.00 -1.00
H 2.16 1.56 -0.41
H 1.25 2.89 0.35
H -1.13 1.76 0.56
H -0.23 -1.42 1.44

Bond lengths, start to saddle to product (Å; atoms in order): C3–C5 1.54, 1.97, 3.22; O8–O9 1.45, 2.00, 2.85; C1–O9 3.19, 2.83, 1.38